Lowest calculated barriers found (gas phase, no zero-point energy; relative to separate molecules; products apart, ions in contact; machine-learned potential)

Start: C=COC=O.C=NC(=O)F
* O=COC1CCN=C(F)O1, ΔE = -32.4 ± 0.7 kcal/mol, barrier 13.7 ± 0.7 kcal/mol
* O=COC1CN=C(F)OC1, ΔE = -28.2 ± 0.7 kcal/mol, barrier 20.4 ± 0.7 kcal/mol
* O=CCCN(C=O)C(=O)F, ΔE = -43.8 ± 0.7 kcal/mol, barrier 24.2 ± 0.7 kcal/mol
* C=C(C/N=C(\O)F)OC=O, ΔE = -17.1 ± 0.7 kcal/mol, barrier 35.7 ± 0.7 kcal/mol
* C=COC(=O)C/N=C(\O)F, ΔE = -21.8 ± 0.7 kcal/mol, barrier 41.8 ± 0.7 kcal/mol
* C=COC(=O)O/C(F)=N\C, ΔE = -12.6 ± 0.7 kcal/mol, barrier 43.8 ± 0.7 kcal/mol

---

Start: NS/C(N)=C/CS
* C=CC(=N)SN.S, ΔE = +14.9 ± 0.5 kcal/mol, barrier 29.1 ± 0.5 kcal/mol
* N=[S+][C-](N)CCS, ΔE = +12.7 ± 0.5 kcal/mol, barrier 40.8 ± 0.5 kcal/mol
* C=CC(N)(S)SN, ΔE = +3.6 ± 0.5 kcal/mol, barrier 47.3 ± 0.5 kcal/mol
* [CH2-]/C=C(\N)[S+](N)S, ΔE = +32.7 ± 0.6 kcal/mol, barrier 57.1 ± 2.1 kcal/mol
* NS[C@H](N)[C@H]1CS1, ΔE = +3.3 ± 0.5 kcal/mol, barrier 62.4 ± 0.5 kcal/mol

---

Start: C=COC(C)(C)[SiH2]N
* C=C(C)[SiH2]N.CC=O, ΔE = +2.3 ± 0.6 kcal/mol, barrier 37.8 ± 0.6 kcal/mol
* C=CO[SiH](N)C(C)C, ΔE = -44.6 ± 0.6 kcal/mol, barrier 41.5 ± 0.6 kcal/mol
* C[C@H]1OC(C)(C)[Si@@H]1N, ΔE = -9.3 ± 0.6 kcal/mol, barrier 54.2 ± 0.6 kcal/mol
* CC(C)=[SiH]N.CC=O, ΔE = +23.4 ± 0.6 kcal/mol, barrier 55.0 ± 0.6 kcal/mol
* CC(C)(CC=O)[SiH2]N, ΔE = -19.9 ± 0.6 kcal/mol, barrier 60.2 ± 0.6 kcal/mol
* CC1(C)OCCN[SiH2]1, ΔE = -8.0 ± 0.6 kcal/mol, barrier 69.9 ± 0.6 kcal/mol

---

Start: C=C=CC/N=C(/C)C=O
* C=CC1CN1C(C)=C=O, ΔE = +8.1 ± 0.6 kcal/mol, barrier 46.7 ± 0.6 kcal/mol
* C=CC1CN1C(=C)C=O, ΔE = -1.5 ± 0.6 kcal/mol, barrier 54.4 ± 0.6 kcal/mol

---

Start: CC([O-])(OO)OO
* CC(=O)O[O-].OO, ΔE = -3.0 ± 0.3 kcal/mol, barrier 14.4 ± 0.3 kcal/mol
* C=C([O-])OO.OO, ΔE = +8.9 ± 0.3 kcal/mol, barrier 25.2 ± 0.3 kcal/mol
* COC(=O)O[O-].O, ΔE = -53.4 ± 0.3 kcal/mol, barrier 36.2 ± 0.3 kcal/mol
* O=C([O-])OO.[CH3+].[OH-], ΔE = +11.7 ± 2.0 kcal/mol, barrier 36.8 ± 0.3 kcal/mol

---

Start: CC(=O)/C(N)=C/O/C(F)=C/F
* CC(=O)C(=N)[C@H]1O[C@@]1(F)CF, ΔE = -2.6 ± 0.8 kcal/mol, barrier 45.8 ± 0.8 kcal/mol